Isomers by computed energy, kcal/mol (gas phase, electronic energies; best shapes found; ±0.5 kcal/mol)

| isomer | energy |
|---|---|
| CC(C=O)CC#N | 0.0 |
| CC(C)C(=O)C#N | 2.6 |
| CC1CC(=N)C1=O | 18.6 |
| CC(=C=O)CC=N | 21.8 |
| CC1C[C]NC1=O | 24.7 |
| CC1=C(O)C(=N)C1 | 25.2 |
| C=CCC(N)=C=O | 31.5 |
| CC1CC(=N)[C]O1 | 55.7 |

---

| isomer | energy |
|---|---|
| CNC(=O)CC=O | 0.0 |
| C=COC(=O)NC | 8.5 |
| CN[C@@]12OC[C@@H]1O2 | 62.5 |
| C/[NH+]=C1\OCC1[O-] | 68.5 |

---

| isomer | energy |
|---|---|
| NC(=O)CC(Cl)CF | 0.0 |
| N=C[C@H](O)[C@@H](Cl)CF | 28.8 |
| N[C@@H]1O[C@@H]1[C@@H](Cl)CF | 41.7 |

---

| isomer | energy |
|---|---|
| C=NOC(CS)CC=O | 0.0 |
| SC[C@@H]1C[C@H]2OCN2O1 | 11.4 |
| ON1COC1C/C=C\S | 22.3 |